Loss of hydrogen bromide, calculated barrier and reaction energy (gas phase, electronic energies; products apart; closed-shell steps only)

barrier, reaction energy in eV
- C[C@@H]1CSC[C@]1(C)Br → Br.C=C1CSCC1C: 1.99 ± 0.02, 1.03 ± 0.03
- NC(CO)C(=O)Br → Br.NC1COC1=O: 1.41 ± 0.02, 0.69 ± 0.02
- CC[C@@](C)(N)C[C@@H](C)Br → Br.C/C=C/C(C)(N)CC: 2.04 ± 0.03, 0.90 ± 0.03
- OC1(Br)CC1 → Br.O=C1CC1: 1.88 ± 0.02, 0.94 ± 0.02
- O=C[C@@H]1CC[C@H]1Br → Br.O/C=C1\C=CC1: 2.99 ± 0.02, 1.45 ± 0.02
- CCONCC(O)Br → Br.CCONCC=O: 1.63 ± 0.03, 0.76 ± 0.02
- CC(=O)[C@@]1(Br)N[C@@H]1C → Br.CC(=O)C1=NC1C: 1.99 ± 0.03, 1.27 ± 0.03
- CCONCC(O)Br → Br.CCON/C=C/O: 2.08 ± 0.02, 1.15 ± 0.02
- C/C(Br)=C\N(C)C → Br.CC#CN(C)C: 2.81 ± 0.02, 1.41 ± 0.02
- CN=C=C(Br)C1CO1 → Br.C=NC#CC1CO1: 2.64 ± 0.09, 1.18 ± 0.02
- COO[C@@](C)(Cl)[C@](N)(O)Br → Br.COOC(C)(Cl)C(=N)O: 0.74 ± 0.03, 0.35 ± 0.03
- COC1C=C(NC(=S)Br)C1 → Br.COC1C=C(N=C=S)C1: 1.39 ± 0.03, 0.41 ± 0.03